Calculated reaction path (electronic energies, gas phase; from a machine-learned potential, ±0.5 kcal/mol)

C/C=N/OCBr → CC#N.OCBr

Reactant (Å):
C -1.5 0.2 1.8
C -0.8 -0.4 0.6
N 0.3 0.0 0.1
O 0.7 -0.7 -1.0
C 1.8 -0.0 -1.6
Br 1.2 1.5 -2.7
H -1.6 -0.6 2.5
H -2.5 0.6 1.5
H -0.9 1.0 2.2
H -1.3 -1.2 0.0
H 2.2 -0.7 -2.2
H 2.4 0.4 -0.8

Transition state (Å), 54.0 kcal/mol above it:
C -1.7 0.4 1.5
C -0.4 0.0 1.0
N 0.8 0.3 1.2
O 1.2 -1.0 -0.5
C 1.6 -0.5 -1.6
Br 0.7 1.2 -2.2
H -2.2 -0.5 1.9
H -2.3 0.9 0.7
H -1.6 1.1 2.4
H -0.2 -0.7 0.0
H 1.4 -1.2 -2.5
H 2.7 -0.2 -1.6

Product (Å), at -37.5 kcal/mol:
C -1.3 1.3 1.6
C -0.3 0.2 1.5
N 0.5 -0.6 1.4
O 1.0 -2.0 -1.0
C 1.1 -0.8 -1.7
Br -0.6 0.1 -2.1
H -2.2 0.9 1.9
H -1.4 1.7 0.6
H -1.0 2.1 2.2
H 0.9 -1.8 -0.1
H 1.5 -1.0 -2.7
H 1.7 -0.0 -1.2

Bond lengths, start to saddle to product (Å; atoms in order): C2-H10 1.09, 1.21, 2.81; N3-O4 1.42, 2.17, 2.87; O4-H10 2.33, 1.51, 0.97